Addition, calculated reaction energy and barrier (gas phase, no zero-point energy; relative to separate molecules; closed-shell steps only; machine-learned potential)

reaction energy, barrier in kJ/mol
C=CC=C.NC(=O)CF>>C=CCCO/C(N)=C/F  69 ± 3  221 ± 3
C=C1OC=C1C.N=C(S)C(N)Cl>>C=C1O[C@H](N[C@@H](Cl)C(=N)S)[C@H]1C  -133 ± 4  179 ± 4
CC(=O)NF.O=CO>>CC(O)(NF)OC=O  -7 ± 2  53 ± 2
C=P.CC(=O)NCC(N)=O>>CPOC(=N)CNC(C)=O  -82 ± 3  79 ± 3
C=COC.CC(=O)NF>>COC(C)N(F)C(C)=O  -103 ± 3  166 ± 3
CC(=O)NC(C)C.CO>>COC(C)(O)NC(C)C  22 ± 3  151 ± 3
CCO.CSNC(C)=O>>CCOC(C)(O)NSC  -4 ± 3  169 ± 3
C=P.CN(C)CC(N)=O>>CPOC(=N)CN(C)C  -89 ± 3  75 ± 3
CNC.CS(=O)(=O)CC(N)=O>>CN(C)S(C)(=O)(O)CC(N)=O  214 ± 3  230 ± 3
CC(=O)NCO.F>>CC(O)(F)NCO  14 ± 2  84 ± 2
C#[N+][O-].NC(=O)C[SiH3]>>N=C(C[SiH3])O/C=N\O  -53 ± 2  50 ± 2
C=CCNC(C)=O.c1cc[nH]c1>>C=CCNC(C)(O)n1cccc1  24 ± 4  172 ± 4
C=CC=C.NC(=O)CF>>C=C=CCOC(N)CF  114 ± 3  288 ± 3
FC1=NC1Br.S=CC1CC=N1>>F[C@H]1[C@@H](Br)N1S/C=C1\CC=N1  -90 ± 3  120 ± 3
C=CC(=C)C.NC(=O)CCCl>>C=C(C)C(C)OC(=N)CCCl  -5 ± 3  184 ± 3
C=CO.CNC(C)=O>>CNC(C)(O)CC=O  -18 ± 2  98 ± 2
CC(=O)N[N+](=O)[O-].[SiH4]>>CC(N[N+](=O)[O-])O[SiH3]  -143 ± 2  174 ± 2
C1=CCC=C1.COC(=O)NC(C)=O>>C=C(NC(=O)OC)OC1CC=CC1  37 ± 4  209 ± 4
CC(=O)N[SiH3].c1cc[nH]c1>>C/C(=N/[SiH3])OC1CC=CN1  96 ± 3  211 ± 3
C=CO.NC(=O)CO>>O=C(CO)NCCO  -68 ± 2  324 ± 2
C=CC(=C)OC.CC(N)=O>>CO/C(C)=C/CCC(N)=O  -87 ± 3  213 ± 9
CONC(C)=O.c1cc[nH]c1>>CON(C(C)=O)C1C=CNC1  13 ± 3  239 ± 3
C=P.CC(=O)OCC(N)=O>>C=PC(C)(O)OCC(N)=O  8 ± 3  284 ± 3
CC(N)=O.O=CO>>CC(=N)OC(O)O  37 ± 2  84 ± 2
C#C/C=N\C.C=C(S)P(C)O>>C=C(/C=N\C)CC(=S)P(C)O  -161 ± 3  90 ± 3